Easiest reactions found, calculated (gas phase, electronic energies; relative to separate molecules; products apart, ions in contact; closed-shell steps only)

reaction, barrier, reaction energy (kcal/mol)
C=C(C)C(Br)PC>>C=C(C)C=[PH](C)Br  37 ± 1  5 ± 1
C=C(C)C(Br)PC>>Br.C=C(C)/C=P/C  41 ± 2  15 ± 1
C=C(C)C(Br)PC>>C=P.CC(C)=CBr  46 ± 1  28 ± 1
C=C(C)C(Br)PC>>CP1C(Br)C1(C)C  56 ± 1  -1 ± 1
C=C(C)C(Br)PC>>C[C@H]1CCP[C@H]1Br  98 ± 1  -16 ± 1
C[Si](C)(Cl)CC(N)=O.Cl>>C[Si](C)(Cl)CC(=[NH2+])O.[Cl-]  3 ± 1  1 ± 1
C[Si](C)(Cl)CC(N)=O.Cl>>C[Si](C)(Cl)CC(N)(O)Cl  12 ± 1  7 ± 1
CC(CS)SCl.COC1=NC1F>>CO.C[C@H](CSC1=N[C@@H]1F)SCl  50 ± 1  -4 ± 1
CB(S)C=O.O=Cc1nnc(O)o1>>C.O=CB(S)Oc1nnc(C=O)o1  38 ± 1  -20 ± 1
CB(S)C=O.O=Cc1nnc(O)o1>>CB(O)S.O=Cc1nnc(C=O)o1  62 ± 1  -36 ± 1
C[Si](C)(Cl)CC#N.[SiH4]>>C[Si](C)(Cl)C/C=N/[SiH3]  53 ± 1  -19 ± 1
C[Si](C)(Cl)CC#N.[SiH4]>>C[Si](C)(Cl)C([SiH3])C#N.[H][H]  74 ± 1  4 ± 1
C[Si](C)(Cl)CC#N.[SiH4]>>C[Si](Cl)(C[SiH3])CC#N.[H][H]  78 ± 1  4 ± 1
CSNC/C(=N\C#N)C(C)F>>C=C/C(CNSC)=N/C#N.F  63 ± 1  14 ± 1
CSNC/C(=N\C#N)C(C)F>>C=NSC.CC(F)/C=N/C#N  79 ± 1  24 ± 1
CSNC/C(=N\C#N)C(C)F>>CSNC[C@]1(N=C=N)C[C@@H]1F  84 ± 1  20 ± 1
COC[Si](C)(C)Cl.[N-]=[N+]=N>>COC[Si](C)(C)N(Cl)N=N  48 ± 1  31 ± 1
COC[Si](C)(C)Cl.[N-]=[N+]=N>>COC[Si](C)(Cl)N(C)N=N  56 ± 1  -18 ± 1
C=C/C=C\OC.C[Si](C)(Cl)CCCl>>C/C=C\[C@H](C[Si@@](C)(Cl)CCCl)OC  60 ± 2  -19 ± 1
CC1=C(C(F)C=O)C1>>C=C1C[C@]12[C@H](O)[C@H]2F  43 ± 1  14 ± 1
CC1=C(C(F)C=O)C1>>CC1=C[C@]12[C@@H](O)[C@@H]2F  59 ± 1  26 ± 1
CC1=C(C(F)C=O)C1>>CC(=C=CC=O)CF  65 ± 1  -23 ± 1
CC1=C(C(F)C=O)C1>>C=O.CC1=CC/1=C/F  65 ± 1  34 ± 1
CC1=C(C(F)C=O)C1>>CC1=C(/C(F)=C\O)C1  68 ± 1  2 ± 1
CC1=C(C(F)C=O)C1>>C=O.CC1=CC/1=C\F  69 ± 1  34 ± 1
C#C/N=C(/CC)C(C)N>>C=C=N[C@]1(CC)C[C@@H]1N  66 ± 2  0 ± 1
C#C/N=C(/CC)C(C)N>>C#C/N=C(\C=C)CC.N  70 ± 1  13 ± 1
C#CCC[Si](C)(C)Cl.Oc1ccccc1>>C=C(CC[Si](C)(C)Cl)C1C=CC=CC1=O  33 ± 1  -18 ± 1
CO.C[Si](C)(Cl)CO>>C.CO[Si](C)(Cl)CO  48 ± 1  -26 ± 1
CO.C[Si](C)(Cl)CO>>CO.CO[Si](C)(C)Cl  49 ± 1  -29 ± 1
CO.C[Si](C)(Cl)CO>>CCl.C[Si](C)(O)CO  64 ± 1  -5 ± 1
CO.C[Si](C)(Cl)CO>>COC[Si](C)(C)Cl.O  75 ± 1  -4 ± 1